Easiest computed reactions found for N#CCCC#N, by partner (electronic energies, gas phase; relative to separate molecules; closed-shell steps only; machine-learned potential, ±3 kJ/mol)

- formic acid → N#CCCC(=N)OC=O (barrier 92 kJ/mol, reaction energy -14 kJ/mol)
- vinyl alcohol → N#CCCC(=N)CC=O (barrier 101 kJ/mol, reaction energy -69 kJ/mol)
- 1-methoxybutadiene → COC1C=CCC(CCC#N)=N1 (barrier 104 kJ/mol, reaction energy -104 kJ/mol)
- hydroxyborane → N#CCC/C=N/BO (barrier 105 kJ/mol, reaction energy -128 kJ/mol)
- hydrogen bromide → N#CCCC(=N)Br (barrier 129 kJ/mol, reaction energy -26 kJ/mol)
- N,N-dimethylvinylamine → CC(N=C=CCC#N)N(C)C (barrier 132 kJ/mol, reaction energy 30 kJ/mol)
- cyclopentadiene → N#CCCC(=N)C1C=CC=C1 (barrier 145 kJ/mol, reaction energy -33 kJ/mol)
- hydrogen chloride → N#CCCC(=N)Cl (barrier 151 kJ/mol, reaction energy -20 kJ/mol)
- dimethylamine → CN(C)C(=N)CCC#N (barrier 182 kJ/mol, reaction energy -66 kJ/mol)
- methyl hydroperoxide → COOC(=N)CCC#N (barrier 193 kJ/mol, reaction energy -55 kJ/mol)
- methylamine → CNC(=N)CCC#N (barrier 201 kJ/mol, reaction energy -70 kJ/mol)